Easiest reactions found, calculated (gas phase, no zero-point energy; ±0.6 kcal/mol)

**NC1=CC(N)=C(S)SN1**

| product | barrier (kcal/mol) | reaction energy (kcal/mol) |
|---|---|---|
| N=C(N)/C=C(/N)C(=S)S | 17.3 | 1.6 |
| NC1=CC(N)=NSC1S | 41.5 | -7.8 |
| NC1=NSC(S)=C(N)C1 | 72.8 | -7.8 |